Calculated reactions (gas phase, no zero-point energy; products apart; closed-shell steps only; from a machine-learned potential, ±0.4 kcal/mol)

reactant: C[C@H]1CCC(=[CH2:1])[C@@H:2]1[CH2:3][CH3:4]
product: CC1CCC([CH3:1])=[CH:2]1.[CH2:3]=[CH2:4]
bonds: broken C2–C3, C4–H5; formed C1–H5
reaction energy: 23.5 kcal/mol
barrier: 58.7 kcal/mol